Easiest calculated reactions found for COC(=O)OCCCl, by partner (gas phase, electronic energies; reactants and products apart; closed-shell steps only)

barrier and reaction energy in kJ/mol
nitrone → COC(=O)OCCON(C)CCl   143 ± 4   -48 ± 4
boron trifluoride → COC(=O)F.FB(F)OCCCl   152 ± 4   46 ± 4
ethanol → CCOC(=O)OCCCl.CO   198 ± 3   0 ± 3
acetic acid → COC(O)(OCCCl)OC(C)=O   73 ± 4   35 ± 4
1-methoxybutadiene → C/C=C\[C@H](OC)[C@H](Cl)COC(=O)OC   232 ± 9   -77 ± 4
hydrogen fluoride → COC(O)(F)OCCCl   130 ± 3   24 ± 3
hydrogen sulfide → COC(O)(S)OCCCl   162 ± 3   53 ± 3
dimethylborane → COC(OCCCl)OB(C)C   48 ± 3   -131 ± 3
formic acid → COC(O)(OC=O)OCCCl   148 ± 3   37 ± 3
formonitrile oxide → COC1(OCCCl)OC=NO1   111 ± 3   -77 ± 3
hydrogen bromide → COC(O)(Br)OCCCl   72 ± 3   48 ± 3